Computed reactions, easiest found (electronic energies, gas phase; reactants and products apart; machine-learned potential, ±0.8 kcal/mol)

CC(=O)Nc1ccncc1.Cl

| product | barrier (kcal/mol) | reaction energy (kcal/mol) | kind |
|---|---|---|---|
| CC(O)(Cl)Nc1ccncc1 | 17.6 | 5.1 | addition |
| CC(=O)NC1(Cl)C=CN=CC1 | 38.2 | 17.5 | addition |
| CC(=O)NC1=CC=NCC1Cl | 55.2 | 12.6 | addition |
| C.Cl.O=C=Nc1ccncc1 | 62.3 | 17.4 | loss of methane |
| CC(=O)N[C@H]1C=CN=C[C@@H]1Cl | 66.4 | 18.5 | addition |